Isomers, calculated energies in kcal/mol (gas phase, electronic energies; best shapes found; ±0.6 kcal/mol)

isomer,energy
C[C@]12CC[C@](F)(OC1)S2,0.0
CC1(CO)CC=C(F)S1,10.5
C/C(=C\O)CCC(F)=S,16.9
CC(/C=C\C(F)=S)CO,21.2
C=C(CO)CCC(F)=S,22.3
C/C(=C\O)C/C=C(/F)S,26.8
C=C(CO)C/C=C(/F)S,31.0

---

isomer,energy
CCN1CCN(C)CC1=O,0.0
CC[NH+]1CCN(C)C=C1[O-],44.1
C/C=N/CCN(C)C[C]O,80.6
CC[NH+]1C[CH-]N(C)CC1=O,87.0

---

isomer,energy
C/C=C\c1c(C)ncnc1C,0.0
CC=C=C1C(C)=NCN=C1C,34.2
C=C1NCN=C(C)C1=C=CC,45.6

---

isomer,energy
O=C1CSC(F)C1,0.0
O=C[C@@H]1CS[C@@H]1F,22.0
OCC1=C(F)SC1,34.2
OCC1=CSC1F,36.6
F[C@H]1SC[C@@]12CO2,41.4
FCC1(C=S)CO1,44.6

---

isomer,energy
CC1(N)COCS1,0.0
NC1COCSC1,2.4
C=C(N)COCS,16.1

---

isomer,energy
CP(C)(=O)C1CCCC1,0.0
C=P(C)(O)C1CCCC1,35.6
CP(C)(O)=C1CCCC1,41.0
C[PH]1(C)OC2CCC1C2,48.4
C[PH]1(C)OC2CCCC21,50.1
C=CCCC=P(C)(C)O,51.5

---

isomer,energy
CC(=N)CC(N)(F)C(C)=N,0.0
C=C[C@@H](N)[C@@](N)(F)C(C)=N,7.6
CC(=N)[C@](N)(F)[C@@H]1N[C@@H]1C,19.3
C=C(N)[C@](N)(F)[C@@H]1N[C@@H]1C,22.3
CC(=N)[C@](N)(F)[C-]1[NH2+][C@@H]1C,61.6

---

isomer,energy
N=C(O)C(O)ON[SiH3],0.0
NC(O)(C=O)N(O)[SiH3],1.6
N[C@]1(O)[C@H](O)ON1[SiH3],8.7

---

isomer,energy
C=C1SC1(/N=C1\CN1C)OC,0.0
C#CC(S)(/N=C1\CN1C)OC,17.1
C#CC([S-])(NC1=[N+](C)C1)OC,33.5

---

isomer,energy
O=[N+]([O-])NC1CCCC1,0.0
[O-]/[N+](O)=N\C1CCCC1,7.4
N=[N+]([O-])OC1CCCC1,12.1